[R]C=C=C with cyclopentadiene ([4+2] cycloaddition): computed barriers for 8 substituents R (electronic energies, gas phase; relative to separate molecules; lowest routes found)

R = methyl: C1=CCC=C1.C=C=CC → C=C1[C@@H]2C=C[C@@H](C2)[C@@H]1C

| R | barrier (kcal/mol) | reaction energy (kcal/mol) |
|---|---|---|
| H | 19.5 ± 0.3 | -39.4 ± 0.4 |
| carboxy | 13.7 ± 0.5 | -38.9 ± 0.5 |
| 2-hydroxyethyl | 24.8 ± 0.5 | -38.5 ± 0.5 |
| hydroxy | 17.9 ± 0.5 | -41.7 ± 0.4 |
| trifluoromethoxy | 17.1 ± 0.9 | -45.6 ± 0.9 |
| formyl | 13.9 ± 0.4 | -36.7 ± 0.4 |
| methyl | 19.3 ± 0.4 | -39.4 ± 0.4 |
| trifluoromethyl | 15.7 ± 0.8 | -42.0 ± 0.9 |